COCOCF with 13 partners: lowest calculated barriers found (gas phase, electronic energies; reactants and products apart; closed-shell steps only)

| partner | products | barrier (kcal/mol) | reaction energy (kcal/mol) |
|---|---|---|---|
| hydrogen bromide | COCBr.OCF | 25.1 ± 0.5 | +1.9 ± 0.5 |
| hydroxyborane | COCOC.OBF | 34.7 ± 0.6 | -48.3 ± 0.6 |
| methanol | COCOC.OCF | 54.5 ± 0.6 | +1.6 ± 0.6 |
| 2-methoxybutadiene | C=C[C@](C)(OC)[C@H](OC)OCF | 56.6 ± 2.2 | -15.1 ± 0.8 |
| phosphaethene | COPCCOCF | 58.8 ± 0.6 | -36.3 ± 0.6 |
| hydroxylamine | CO.NOCOCF | 68.3 ± 0.6 | +0.2 ± 0.6 |
| formic acid | COC(O)O.[CH]OCF | 69.5 ± 0.6 | +70.8 ± 0.6 |
| N,N-dimethylvinylamine | CO[C@H](OCF)[C@H](C)N(C)C | 73.5 ± 0.8 | -21.2 ± 0.8 |
| vinyl alcohol | C=COCF.COCO | 74.7 ± 0.7 | +1.5 ± 0.6 |
| acetic acid | COC(OCF)C(C)=O.O | 83.8 ± 0.7 | +10.6 ± 0.7 |
| diazomethane | C=N/N=C/F.COCO | 84.7 ± 0.6 | -5.6 ± 0.6 |
| trimethylamine | CN(C)CCOCF.CO | 96.7 ± 0.7 | -1.4 ± 0.7 |
| trimethylphosphine | C.COCOC(F)P(C)C | 109.6 ± 0.7 | -1.2 ± 0.7 |